Loss of methanol, calculated (gas phase, no zero-point energy; products apart; closed-shell steps only)

barrier, reaction energy in kcal/mol
CN[C@]1(OC)CC[C@H]1C>>C/N=C1/CCC1C.CO  52.6 ± 0.6  15.4 ± 0.6
CC(CO)C(C)(C)CO>>C=C(C)C(C)CO.CO  88.5 ± 2.0  24.7 ± 0.4
C=COCOC>>C=[C-][O+]=C.CO  83.2 ± 0.2  87.1 ± 0.2
CO/C=C/[SiH3]>>C#C[SiH3].CO  77.2 ± 0.4  29.1 ± 0.4
CC(CO)C(C)(C)CO>>CC(C)=C(C)CO.CO  93.2 ± 2.1  25.5 ± 0.4
CCC(=O)SNCOC>>C=NSC(=O)CC.CO  53.9 ± 0.6  17.9 ± 0.6
CNC(C)=C=C(C)OC>>CC#C/C(C)=N/C.CO  47.1 ± 0.6  18.2 ± 0.6
CNSC(CF)C(=S)OC>>CNSC(=C=S)CF.CO  73.6 ± 0.7  32.6 ± 0.7
CON1SCSC1C>>CC1=NSCS1.CO  39.3 ± 2.1  -27.7 ± 0.6
CO[C@H]1NCN[C@@H]1[C@H](O)S>>CO.O[C@H](S)[C@@H]1C=NCN1  58.0 ± 0.7  14.2 ± 0.7
CO/C(O)=C(/F)OCO>>CO.O=C=C(F)OCO  49.6 ± 0.6  30.4 ± 0.6
CNC(C)=C=C(C)OC>>C=C=C=C(C)NC.CO  73.1 ± 0.6  27.1 ± 0.6